Easiest reactions found, calculated (gas phase, electronic energies; reactants and products apart; closed-shell steps only; from a machine-learned potential)

reactant: C=C(O)C(F)(P)CC
product: C=C(O)C(=P)CC.F
barrier: 2.11 ± 0.02 eV
reaction energy: +0.35 ± 0.02 eV

reactant: C=C(O)C(F)(P)CC
product: CC/C(F)=C(/O)CP
barrier: 2.11 ± 0.03 eV
reaction energy: -0.11 ± 0.02 eV

reactant: C=C(O)C(F)(P)CC
product: CC[C@]1(F)P[C@]1(C)O
barrier: 2.29 ± 0.02 eV
reaction energy: +0.03 ± 0.02 eV

reactant: C=C(O)C(F)(P)CC
product: C=C(O)C(CC)=[PH2]F
barrier: 2.45 ± 0.03 eV
reaction energy: -0.09 ± 0.02 eV

reactant: C=C(O)C(F)(P)CC
product: CCC(F)(P)C(C)=O
barrier: 2.52 ± 0.02 eV
reaction energy: -0.55 ± 0.02 eV

reactant: C=C(O)C(F)(P)CC
product: C=C(O)/C(P)=C/C.F
barrier: 2.65 ± 0.02 eV
reaction energy: +0.37 ± 0.03 eV

reactant: C=C(O)C(F)(P)CC
product: C/C(O)=C(\F)P.C=C
barrier: 2.71 ± 0.02 eV
reaction energy: +1.10 ± 0.02 eV

reactant: C=C(O)C(F)(P)CC
product: C=C=O.CCC(F)P
barrier: 4.00 ± 0.02 eV
reaction energy: +0.77 ± 0.02 eV

reactant: CCC1(N=O)NC1=O
product: CC/C(N=C=O)=N/O
barrier: 0.50 ± 0.02 eV
reaction energy: -2.37 ± 0.02 eV

reactant: NC1(O)CC1.O=CC1=C(Cl)C1
product: O/C=C1/CC1(Cl)NC1(O)CC1
barrier: 0.54 ± 0.03 eV
reaction energy: -1.25 ± 0.03 eV

reactant: NC1(O)CC1.O=CC1=C(Cl)C1
product: OC(NC1(O)CC1)C1=C(Cl)C1
barrier: 1.36 ± 0.04 eV
reaction energy: -0.61 ± 0.03 eV

reactant: NC1(O)CC1.O=CC1=C(Cl)C1
product: NC1(OC(O)C2=C(Cl)C2)CC1
barrier: 1.61 ± 0.03 eV
reaction energy: -0.46 ± 0.03 eV

reactant: C=C=C=C(F)C(O)CBr
product: C=CC#CF.O=CCBr
barrier: 2.37 ± 0.03 eV
reaction energy: +1.13 ± 0.03 eV

reactant: C=C=C=C(F)C(O)CBr
product: CC#C/C(F)=C(/O)CBr
barrier: 2.57 ± 0.03 eV
reaction energy: -0.72 ± 0.03 eV

reactant: C=C=C=C(F)C(O)CBr
product: CC#C[C@]1(F)O[C@@H]1CBr
barrier: 2.77 ± 0.03 eV
reaction energy: -0.12 ± 0.03 eV

reactant: C=C=C=C(F)C(O)CBr
product: C=C(O)C1=C(F)C1CBr
barrier: 2.90 ± 0.03 eV
reaction energy: +0.43 ± 0.03 eV

reactant: C=C=C=C(F)C(O)CBr
product: C#CC#CC(O)CBr.F
barrier: 3.21 ± 0.03 eV
reaction energy: +0.66 ± 0.03 eV

reactant: C=C=C=C(F)C(O)CBr
product: C=C=C=C(F)/C=C/Br.O
barrier: 3.27 ± 0.03 eV
reaction energy: +0.49 ± 0.03 eV

reactant: C=C=C=C(F)C(O)CBr
product: CC#C[C@@]1(F)[C@@H](Br)[C@H]1O
barrier: 3.41 ± 0.03 eV
reaction energy: +0.16 ± 0.03 eV

reactant: C=C=C=C(F)C(O)CBr
product: C=C=C=C(F)C=O.CBr
barrier: 4.12 ± 0.03 eV
reaction energy: +0.67 ± 0.03 eV

reactant: CPC(C)CN(C)CC#N
product: C/N=C/C(C)PC.C=C=N
barrier: 2.96 ± 0.03 eV
reaction energy: +1.51 ± 0.03 eV

reactant: CPC(C)CN(C)CC#N
product: C=C=N.C=NCC(C)PC
barrier: 3.07 ± 0.03 eV
reaction energy: +1.70 ± 0.03 eV

reactant: CPC(C)CN(C)CC#N
product: CC1CN(C)C[C]NP1C
barrier: 3.21 ± 0.09 eV
reaction energy: +1.28 ± 0.03 eV

reactant: CPC(C)CN(C)CC#N
product: CPC(C)CN1C[C]NC1
barrier: 3.50 ± 0.03 eV
reaction energy: +1.61 ± 0.03 eV

reactant: CPC(C)CN(C)CC#N
product: CPC1(C)CN(C)CC1=N
barrier: 3.92 ± 0.03 eV
reaction energy: -0.13 ± 0.03 eV

reactant: CPC(C)CN(C)CC#N
product: C.C/P=C\CN(C)CC#N
barrier: 3.98 ± 0.09 eV
reaction energy: +0.93 ± 0.03 eV

reactant: C[C@H]1N[C@]1(C)CC=N
product: C[C@H]1N2[C@@H](N)C[C@]12C
barrier: 3.03 ± 0.02 eV
reaction energy: +0.27 ± 0.02 eV

reactant: C[C@H]1N[C@]1(C)CC=N
product: C=C(CC=N)C(C)N
barrier: 3.76 ± 0.02 eV
reaction energy: -0.30 ± 0.02 eV

reactant: C[C@H]1N[C@]1(C)CC=N
product: CC1=NC1C.CC=N
barrier: 4.48 ± 0.02 eV
reaction energy: +1.15 ± 0.02 eV